Easiest reactions found, calculated (gas phase, electronic energies; products apart; from a machine-learned potential)

reaction, barrier, reaction energy (kcal/mol)
C=CC(N)(Cl)/C=C(/N)O -> C=CC(=N)/C=C(/N)O.Cl | 18.6 ± 0.6 | +0.8 ± 0.6
C=CC(N)(Cl)/C=C(/N)O -> C=CC(N)(Cl)C=C=O.N | 45.2 ± 0.6 | +20.9 ± 0.6
C=CC(N)(Cl)/C=C(/N)O -> C=CC(N)(Cl)CC(=N)O | 62.5 ± 0.6 | -6.1 ± 0.6
C=CC(N)(Cl)/C=C(/N)O -> C[C@H]1[C@H](C(=N)O)[C@@]1(N)Cl | 69.0 ± 0.6 | -0.1 ± 0.6
C=CC(N)(Cl)/C=C(/N)O -> C[C@H]1[C@H](C(=N)O)[C@]1(N)Cl | 70.3 ± 0.7 | +0.8 ± 0.6
O=C(F)C1=NCC1 -> C=NC(=C)C(=O)F | 34.4 ± 0.5 | -4.6 ± 0.5
O=C(F)C1=NCC1 -> C=C.N#CC(=O)F | 54.2 ± 2.1 | +10.8 ± 0.5
O=C(F)C1=NCC1 -> FC1=NCC1.[C-]#[O+] | 66.8 ± 0.5 | +9.0 ± 0.5
O=C(F)C1=NCC1 -> [O-]/C(F)=C1\CC=[NH+]1 | 71.2 ± 0.6 | +25.8 ± 0.6
O=C(F)C1=NCC1 -> F.O=C=C1CC=N1 | 86.6 ± 0.5 | +36.8 ± 0.5
O=C(F)C1=NCC1 -> O/C(F)=C1/CC=N1 | 90.8 ± 0.5 | +21.9 ± 0.5
O=C(F)C1=NCC1 -> O/C(F)=C1\CC=N1 | 91.8 ± 0.5 | +25.4 ± 0.5
CC([SiH3])=C=O -> CC(=[SiH2])C=O | 46.2 ± 0.4 | +19.6 ± 0.4
CC([SiH3])=C=O -> CC#CO[SiH3] | 49.3 ± 0.4 | +13.7 ± 0.3
CC([SiH3])=C=O -> O=C1CC1[SiH3] | 76.0 ± 0.3 | +24.6 ± 0.3
CC([SiH3])=C=O -> C=C([SiH3])C=O | 78.0 ± 0.4 | +5.3 ± 0.4
CC([SiH3])=C=O -> CC1[SiH2]C1=O | 78.7 ± 0.4 | +29.7 ± 0.3
CC([SiH3])=C=O -> CC1=C(O)[SiH2]1 | 78.7 ± 0.4 | +24.9 ± 0.4
CC([SiH3])=C=O -> OC1=C([SiH3])C1 | 97.4 ± 0.4 | +41.6 ± 0.3
NC(C=O)CNO -> N[C@H]1CNO[C@H]1O | 34.6 ± 0.5 | -7.2 ± 0.5
NC(C=O)CNO -> C=NO.N/C=C\O | 40.0 ± 0.5 | +17.6 ± 0.5
NC(C=O)CNO -> N=CC(N)C=O.O | 61.6 ± 0.5 | -25.3 ± 0.5
CN1C[C@]2(F)C[C@H]12 -> C=C(F)C/C=N\C | 51.2 ± 2.1 | -26.6 ± 0.5
CN1C[C@]2(F)C[C@H]12 -> CN1C[C@]12C[C@H]2F | 97.6 ± 0.5 | +7.0 ± 0.5
N[C@H](S)[C@H]1[C@@]2(O)CO[C@@]12O -> [NH3+][C@H]([S-])[C@H]1[C@@]2(O)CO[C@@]12O | 32.8 ± 0.7 | +18.4 ± 0.7
N[C@H](S)[C@H]1[C@@]2(O)CO[C@@]12O -> N[C@H](S)[C@H]1C[C@@]1(O)C(=O)O | 46.5 ± 0.7 | -47.3 ± 0.7
N[C@H](S)[C@H]1[C@@]2(O)CO[C@@]12O -> N=C[C@H]1[C@@]2(O)CO[C@@]12O.S | 46.7 ± 0.7 | +18.6 ± 0.7
N[C@H](S)[C@H]1[C@@]2(O)CO[C@@]12O -> N[C@H](S)[C@@H]1C(=O)[C@]1(O)CO | 50.5 ± 0.7 | -4.1 ± 0.7
N[C@H](S)[C@H]1[C@@]2(O)CO[C@@]12O -> N[C@H](S)/C=C(/O)[C@]1(O)CO1 | 56.5 ± 2.1 | -19.8 ± 0.7
N[C@H](S)[C@H]1[C@@]2(O)CO[C@@]12O -> N[C@H](S)C[C@]1(O)OCC1=O | 69.9 ± 0.8 | -29.5 ± 0.7